Substitution at carbon: 8 computed examples (electronic energies, gas phase; relative to separate molecules; products in contact; closed-shell steps only; ±0.8 kcal/mol)

reaction energy, barrier in kcal/mol
- C=[N+]=[N-].COS(=O)(=O)OCC(F)F → C=[N+]=NCC(F)F.COS(=O)(=O)[O-]: 18.5, 47.4
- C=P(C)(C)C.COS(=O)(=O)OC → CC[P+](C)(C)C.COS(=O)(=O)[O-]: -53.7, 10.9
- CNC.COS(=O)(=O)OCO → C[NH+](C)C.O=S(=O)([O-])OCO: -33.0, 44.6
- CCCOS(=O)(=O)OC.O=P(O)(O)O → CCCOS(=O)(=O)[O-].CO[P+](O)(O)O: -8.4, 47.5
- COS(=O)(=O)OC.NN → COS(=O)(=O)[O-].C[NH2+]N: -25.8, 49.8
- C=[N+](C)[O-].COS(=O)(=O)OC → C=[N+](C)OC.COS(=O)(=O)[O-]: -8.7, 48.4
- CN.COS(=O)(=O)OCC(F)(F)F → C[NH2+]C.O=S(=O)([O-])OCC(F)(F)F: -31.3, 49.5
- COS(=O)(=O)OC.NO → COS(=O)(=O)[O-].C[NH2+]O: -26.7, 50.4